[R]C(CN)CC(N)=O: computed barriers against R (electronic energies, gas phase; products apart; closed-shell steps only; lowest routes found; from a machine-learned potential, ±3 kJ/mol)

R = vinyl: C=CC(CN)CC(N)=O → C=CCCC(N)=O.C=N

| R | barrier (kJ/mol) | reaction energy (kJ/mol) |
|---|---|---|
| vinyl | 412 | +96 |
| chloromethyl | 445 | +95 |
| acetoxy | 460 | +109 |
| ethyl | 454 | +100 |
| carboxy | 432 | +97 |
| 4-aminophenyl | 429 | +95 |